Calculated reactions, lowest barriers found (gas phase, electronic energies; relative to separate molecules)

# C=C(C)C(F)(F)F.O=[O+][O-]

| product | reaction energy (kcal/mol) | barrier (kcal/mol) |
|---|---|---|
| CC1(C(F)(F)F)COOO1 | -54.8 ± 0.8 | 5.3 ± 0.7 |
| C/C(=C\OOO)C(F)(F)F | -44.4 ± 0.7 | 35.6 ± 2.1 |

# C=C/C=C/c1ccccc1.C=COC

| product | reaction energy (kcal/mol) | barrier (kcal/mol) |
|---|---|---|
| C=C[C@H]1C=C2C=CC=C[C@H]2[C@H](OC)C1 | -6.7 ± 0.6 | 35.5 ± 0.6 |